Calculated reactions, lowest barriers found (electronic energies, gas phase; products apart; closed-shell steps only)

From C/N=C(/CCCO)OC
* CNC1(OC)CCCO1, Ea = 177 ± 3 kJ/mol, energy change -28 ± 3 kJ/mol
* C/N=C1/CCCO1.CO, Ea = 213 ± 3 kJ/mol, energy change 14 ± 3 kJ/mol  (loss of methanol)
* C=C(NC)OC.C=CO, Ea = 281 ± 3 kJ/mol, energy change 117 ± 3 kJ/mol
* CN/C(=C/CCO)OC, Ea = 282 ± 3 kJ/mol, energy change 34 ± 3 kJ/mol  ([1,3] hydrogen shift)
* C.C=NC(=O)CCCO, Ea = 294 ± 3 kJ/mol, energy change -8 ± 3 kJ/mol  (loss of methane)
* C=CC/C(=N/C)OC.O, Ea = 309 ± 3 kJ/mol, energy change 55 ± 3 kJ/mol  (loss of water)
* C/N=C/CCCO.C=O, Ea = 344 ± 3 kJ/mol, energy change 74 ± 3 kJ/mol  (loss of formaldehyde)
* CCCO/C(=N/C)OC, Ea = 443 ± 3 kJ/mol, energy change -16 ± 3 kJ/mol


From C/N=C(\CSC)OC
* C=C(NC)OC.C=S, Ea = 213 ± 2 kJ/mol, energy change 154 ± 2 kJ/mol
* C=NC(=C)OC.CS, Ea = 280 ± 2 kJ/mol, energy change 124 ± 2 kJ/mol  (loss of methanethiol)


From CCC/C(=N/COc1ccccc1)OC
* C.CCCC(=O)/N=C\Oc1ccccc1, Ea = 288 ± 4 kJ/mol, energy change -36 ± 4 kJ/mol  (loss of methane)
* CCC=C=NCOc1ccccc1.CO, Ea = 312 ± 4 kJ/mol, energy change 143 ± 4 kJ/mol  (loss of methanol)


From C/N=C(/CCC#N)OC
* C.C=NC(=O)CCC#N, Ea = 283 ± 3 kJ/mol, energy change -4 ± 3 kJ/mol  (loss of methane)


From C/N=C(/CS)OC
* C/[NH+]=C(/C[S-])OC, Ea = 49 ± 2 kJ/mol, energy change 43 ± 2 kJ/mol  ([1,4] hydrogen shift)
* C/N=C1/CS1.CO, Ea = 189 ± 2 kJ/mol, energy change 109 ± 2 kJ/mol  (loss of methanol)
* CN/C(=C/S)OC, Ea = 241 ± 2 kJ/mol, energy change 33 ± 2 kJ/mol  ([1,3] hydrogen shift)
* C.C=NC(=O)CS, Ea = 284 ± 2 kJ/mol, energy change 3 ± 2 kJ/mol  (loss of methane)


From CC#CC/N=C(/COc1ccccc1)OC
* C.CC#C/C=N\C(=O)COc1ccccc1, Ea = 291 ± 5 kJ/mol, energy change -17 ± 5 kJ/mol  (loss of methane)